Computed barriers and reaction energies (gas phase, no zero-point energy; relative to separate molecules; from a machine-learned potential, ±0.9 kcal/mol)

CN(C)[CH:4]=[CH2:3].COC(C(C)=[C:1]=O)=[O:2]>>COC1=C(C)[C:1](=O)[CH2:3][CH:4](N(C)C)[O:2]1
formed C1–C3, O2–C4
energy change -20 kcal/mol, barrier 12 kcal/mol

CN(C)[CH:4]=[CH2:3].COC(=O)C([CH3:1])=[C:2]=O>>COC(=O)C(=[CH2:1])[C:2](=O)[CH2:3][CH2:4]N(C)C
broken C1–H5; formed C2–C3, H5–C4
energy change -18 kcal/mol, barrier 32 kcal/mol